Lowest calculated barriers found (gas phase, electronic energies; reactants and products apart; closed-shell steps only; machine-learned potential)

reaction, barrier, reaction energy (kcal/mol)
C/C(O)=C(\N)C1=C(Cl)OCS1 >> CC(=O)/C(N)=C1/SCOC1Cl  21.9 ± 0.8  -20.2 ± 0.8
CSNC(N)(O)OC(N)=O >> CSNC(N)=O.NC(=O)O  6.7 ± 0.7  -10.6 ± 0.7
CSNC(N)(O)OC(N)=O >> CSNC(=O)OC(N)=O.N  38.8 ± 0.7  2.5 ± 0.7
CCC=C=O.ClC1N=CCO1 >> C/C=C\C(=O)[C@@H]1CO[C@H](Cl)N1  37.6 ± 0.8  -23.1 ± 0.8
CCC=C=O.ClC1N=CCO1 >> CC/C=C(\O)N1C=COC1Cl  40.4 ± 0.8  -13.5 ± 0.8
CCC=C=O.ClC1N=CCO1 >> CC[C@@H](C=O)[C@H]1COC(Cl)=N1  43.1 ± 0.8  -28.2 ± 0.8
CCC=C=O.ClC1N=CCO1 >> CC/C=C\OC1COC(Cl)=N1  43.6 ± 0.8  -14.0 ± 0.8
CCC=C=O.ClC1N=CCO1 >> CC[C@@H](C=O)[C@@H]1COC(Cl)=N1  46.0 ± 0.8  -29.1 ± 0.8
CCC=C=O.ClC1N=CCO1 >> CCCC(=O)C1COC(Cl)=N1  48.0 ± 0.8  -33.7 ± 0.8
CNN(CN)C(C)CCN >> C/C=N\CN.CNCCN  106.3 ± 0.7  -1.0 ± 0.7
CNN(CN)C(C)CCN >> C/N=N/CN.CCCCN  107.6 ± 0.7  7.1 ± 0.7
C[C@@H](C#N)[C@@]1(Br)[C@@H](C)C1(C)C >> Br.C/C(C#N)=C1/C(C)C1(C)C  57.2 ± 0.8  23.2 ± 0.8
C[C@@H](C#N)[C@@]1(Br)[C@@H](C)C1(C)C >> Br.CC1=C(C(C)C#N)C1(C)C  66.3 ± 0.8  37.9 ± 0.8
C[C@@H](C#N)[C@@]1(Br)[C@@H](C)C1(C)C >> C[C@@H]1[C@]2(Br)[C@@H](C)C(=N)C[C@]12C  93.8 ± 0.9  -2.6 ± 0.8
C/C(P)=C1\C=CCC1 >> C[C@@H]1P[C@]12C=CCC2  42.5 ± 2.1  1.0 ± 0.6
C/C(P)=C1\C=CCC1 >> CC(=P)C1C=CCC1  65.0 ± 0.6  4.5 ± 0.6
C/C(P)=C1\C=CCC1 >> CC(=P)C1=CCCC1  68.9 ± 0.6  -2.1 ± 0.6
C/C(P)=C1\C=CCC1 >> CC(P)C1=CC=CC1  78.8 ± 0.6  0.9 ± 0.6
C/C(P)=C1\C=CCC1 >> C=C(P)C1=CCCC1  85.1 ± 0.6  1.8 ± 0.6
CC(C)=C(CCN)N[SiH3] >> C=CC(N[SiH3])=C(C)C.N  67.7 ± 0.6  12.8 ± 0.6
CC(C)=C(CCN)N[SiH3] >> CC(C)/C(CCN)=N/[SiH3]  68.8 ± 0.6  1.0 ± 0.6
CC(C)=C(CCN)N[SiH3] >> C=C(C)C(=N)CCN.[SiH4]  91.1 ± 0.6  37.8 ± 0.6
CC(C)=C(CCN)N[SiH3] >> C=N.CC(C)=C(C)N[SiH3]  104.2 ± 0.7  22.1 ± 0.6
CNC1=CS1.COC(C)CO >> C/N=C1/CS1.COC(C)CO  14.9 ± 0.8  -29.6 ± 0.8
CP(OC#N)[C@@H]1O[C@@H]1ON >> CP(OC#N)C(C=O)ON  39.8 ± 0.7  -15.3 ± 0.7
CP(OC#N)[C@@H]1O[C@@H]1ON >> C=P[C@@H]1O[C@@H]1ON.N=C=O  40.4 ± 0.7  14.5 ± 0.7
CP(OC#N)[C@@H]1O[C@@H]1ON >> C/P=C1\OC1ON.N=C=O  47.2 ± 0.7  13.5 ± 0.7
O[C@@H](F)[C@]1(F)CN1 >> F.O=CC1(F)CN1  46.5 ± 0.5  11.4 ± 0.5
O[C@@H](F)[C@]1(F)CN1 >> [CH2-]/[NH+]=C(/F)C(O)F  46.5 ± 0.5  31.9 ± 0.5
O[C@@H](F)[C@]1(F)CN1 >> CN[C@@]1(F)O[C@H]1F  66.2 ± 0.5  4.5 ± 0.5
O[C@@H](F)[C@]1(F)CN1 >> N=C(CF)C(O)F  69.4 ± 0.5  -14.4 ± 0.5
O[C@@H](F)[C@]1(F)CN1 >> F.O/C(F)=C1\CN1  73.7 ± 0.5  33.8 ± 0.5
O[C@@H](F)[C@]1(F)CN1 >> OC1NCC1(F)F  74.5 ± 0.6  -5.5 ± 0.5
O[C@@H](F)[C@]1(F)CN1 >> F.OC(F)C1=CN1  78.4 ± 0.5  56.2 ± 0.5
O[C@@H](F)[C@]1(F)CN1 >> C=N[C@@H](F)[C@@H](O)F  82.9 ± 0.5  -8.9 ± 0.5
O[C@@H](F)[C@]1(F)CN1 >> O=C(F)C1(F)CN1.[H][H]  89.7 ± 0.5  19.8 ± 0.5
C=C1C(=O)CC1CC >> C=C=C=O.C=CCC  63.3 ± 0.3  44.4 ± 0.3
C=C1C(=O)CC1CC >> C=C=C(O)C/C=C/C  67.9 ± 0.3  22.9 ± 0.3
C=C1C(=O)CC1CC >> C=C=C(O)C/C=C\C  69.2 ± 0.3  24.3 ± 0.3
C=C1C(=O)CC1CC >> C=C(CC)C(C)=C=O  86.1 ± 0.5  -2.6 ± 0.3
C=C1C(=O)CC1CC >> OC1=C2CCCC2C1  89.2 ± 0.5  8.6 ± 0.3
C/C=C(\O)C1=CCCC=C1C >> C/C=C(\O)C1=C(C)CCC=C1  45.3 ± 0.5  0.2 ± 0.4
C/C=C(\O)C1=CCCC=C1C >> C/C=C(\O)C1=C(C)C=CCC1  46.0 ± 0.4  0.2 ± 0.4
C/C=C(\O)C1=CCCC=C1C >> C/C=C(\O)C1=C(C)C[C@@H]2C[C@H]12  69.1 ± 0.5  10.3 ± 0.4